Computed reactions, easiest found (gas phase, electronic energies; relative to the pair in contact; products in contact; machine-learned potential)

**CC#[O+].N#CC(N)=O**
- CC(=O)OC(=[NH2+])C#N: activation energy 0.8 ± 0.6 kcal/mol; ΔE = -1.9 ± 0.6 kcal/mol  (addition)
- CC(=[OH+])OC(=N)C#N: activation energy 56.5 ± 0.6 kcal/mol; ΔE = 23.6 ± 0.6 kcal/mol  (addition)

* * *

**C[C+](C)C.N#Cc1ccc(N)cc1**
- CC(C)(C)C1(C#N)C=CC(=[NH2+])C=C1: activation energy 0.6 ± 0.9 kcal/mol; ΔE = -12.9 ± 0.9 kcal/mol  (addition)

* * *

**C=C[O-].Cc1ccc(C#N)cc1**
- C=CO.[CH2-]c1ccc(C#N)cc1: activation energy 13.9 ± 0.8 kcal/mol; ΔE = 8.3 ± 0.8 kcal/mol  (hydrogen transfer between molecules)
- C=COC1C=C(C)[CH-]C=C1C#N: activation energy 18.1 ± 0.8 kcal/mol; ΔE = 17.3 ± 0.8 kcal/mol  (addition)

* * *

**C=[N+]([O-])[O-].[SiH3]CBr**
- O=[N+]([O-])CC[SiH3].[Br-]: activation energy 7.9 ± 0.6 kcal/mol; ΔE = -46.3 ± 0.6 kcal/mol  (substitution at carbon)

* * *

**N#CC=O.[C-]#N**
- N#CC([O-])C#N: activation energy 1.2 ± 0.4 kcal/mol; ΔE = -10.3 ± 0.5 kcal/mol  (addition)
- N#CN=C=C[O-]: activation energy 34.8 ± 0.5 kcal/mol; ΔE = 15.1 ± 0.5 kcal/mol  (addition)

* * *

**N#CCN.[O-]O**
- [N-]=C(CN)OO: activation energy 2.7 ± 0.4 kcal/mol; ΔE = -3.5 ± 0.4 kcal/mol  (addition)
- NCOO.[C-]#N: activation energy 34.5 ± 0.4 kcal/mol; ΔE = -12.6 ± 0.4 kcal/mol  (substitution at carbon)

* * *

**C[S-].N#Cc1ccncc1**
- CSC1C=C(C#N)C=C[N-]1: activation energy 8.0 ± 0.7 kcal/mol; ΔE = 6.5 ± 0.7 kcal/mol  (addition)
- CSC1C=N[CH-]C=C1C#N: activation energy 8.2 ± 0.7 kcal/mol; ΔE = 4.3 ± 0.7 kcal/mol  (addition)
- CSC#N.[c-]1ccncc1: activation energy 44.8 ± 0.7 kcal/mol; ΔE = 42.5 ± 0.7 kcal/mol  (substitution at carbon)

* * *

**Cc1ccc(C#N)cc1.[OH-]**
- Cc1[c-]cc(C#N)cc1.O: activation energy 6.2 ± 0.7 kcal/mol; ΔE = 4.3 ± 0.7 kcal/mol  (hydrogen transfer between molecules)